Easiest reactions found, calculated (electronic energies, gas phase; products apart; closed-shell steps only; from a machine-learned potential, ±3 kJ/mol)

**C=C1CCCNC1=S**

| product | barrier (kJ/mol) | reaction energy (kJ/mol) |
|---|---|---|
| C=C1CCCN=C1S | 145 | 41 |
| CC1=C([S-])[NH+]=CCC1 | 282 | 107 |
| C=CCC(=C)C(=N)S | 314 | 112 |
| C=C(C=S)CCC=N | 347 | 119 |
| C=NC(=S)C(=C)CC | 481 | 112 |

**CC#CC(C)(C)C(=S)S**

| product | barrier (kJ/mol) | reaction energy (kJ/mol) |
|---|---|---|
| CC=C=C(C)C.S=C=S | 155 | -16 |
| CC1=C2C(C)(C)C2(S)S1 | 190 | 164 |
| C=C=C1C(C)(C)C1(S)S | 207 | 111 |
| CC1=C=C(C)C(C)(S)S1 | 256 | 113 |

**CNC1=C(N)OC=C(C)O1**

| product | barrier (kJ/mol) | reaction energy (kJ/mol) |
|---|---|---|
| C#CC.CNC(=O)C(N)=O | 232 | -74 |
| CNC(=C=N)O/C(C)=C\O | 289 | 112 |
| C/N=C/C1(N)OC=C(C)O1 | 304 | -32 |